O=C=COc1ccccc1 with 6 partners: lowest computed barriers found (gas phase, no zero-point energy; relative to separate molecules; from a machine-learned potential, ±3 kJ/mol)

- hydrogen bromide → O=C(Br)COc1ccccc1 (barrier 45 kJ/mol, reaction energy -159 kJ/mol)
- nitrone → CN1C[C@@]2(OC=C=O)C=CC=C[C@H]2O1 (barrier 117 kJ/mol, reaction energy 6 kJ/mol)
- furan → O=C=CO[C@]12C=C[C@H](C=C1)[C@@H]1C=CO[C@@H]12 (barrier 179 kJ/mol, reaction energy 71 kJ/mol)
- hydrogen fluoride → O=C(F)COc1ccccc1 (barrier 109 kJ/mol, reaction energy -161 kJ/mol)
- hydrazoic acid → O=C1NN=NC1Oc1ccccc1 (barrier 99 kJ/mol, reaction energy -192 kJ/mol)
- 1,3-butadiene → C=C[C@@H]1C[C@@H]2C=C[C@H]1C=C2OC=C=O (barrier 150 kJ/mol, reaction energy 22 kJ/mol)